Loss of methanethiol, calculated reaction energy (gas phase, no zero-point energy; products apart; closed-shell steps only; machine-learned potential, ±3 kJ/mol)

reaction energy in kJ/mol
CSCSSC(C)SC | C=CSSCSC.CS | 108
CCC(SC)C(C)(C)N | C/C=C/C(C)(C)N.CS | 90
C=C(N)CC(C)(C)SC | C=C(C)CC(=C)N.CS | 95
CSCN(C#[NH+])[BH-](C)C | C=[N+](C#N)[BH-](C)C.CS | 77
CSC(N)C(C)C | CC(C)C=N.CS | 79
CSC(N)C(C)C | CC(C)=CN.CS | 83